Calculated reactions, lowest barriers found (gas phase, no zero-point energy; reactants and products apart; closed-shell steps only)

# C=C(OC)OC(C)CCC

| product | reaction energy (kcal/mol) | barrier (kcal/mol) |
|---|---|---|
| C/C=C\CC.COC(C)=O | -10.5 ± 0.4 | 38.9 ± 0.4 |
| C=CCCC.COC(C)=O | -9.5 ± 0.4 | 41.3 ± 0.4 |
| CCCC(C)CC(=O)OC | -33.5 ± 0.4 | 63.8 ± 2.0 |
| CCCC(C)OC(=O)CC | -39.0 ± 0.4 | 68.3 ± 0.4 |

# C[C@@H](O)[C@@](C)(S)/C(O)=C/Br

| product | reaction energy (kcal/mol) | barrier (kcal/mol) |
|---|---|---|
| C/C(S)=C(/O)CBr.CC=O | +12.9 ± 0.7 | 42.7 ± 0.7 |
| C[C@H]1O[C@@](O)(CBr)[C@]1(C)S | +0.9 ± 0.7 | 59.7 ± 0.7 |
| C[C@@H](O)[C@@](C)(S)C(=O)CBr | -6.8 ± 0.7 | 66.3 ± 0.7 |
| C/C([SH2+])=C(\O)[CH-]Br.CC=O | +76.1 ± 0.7 | 71.9 ± 0.7 |

# CO[C@@]1([C@H](C)CBr)CNPO1

| product | reaction energy (kcal/mol) | barrier (kcal/mol) |
|---|---|---|
| CO/C(CNPO)=C(/C)CBr | +10.6 ± 0.8 | 60.1 ± 0.8 |
| Br.C=C(C)C1(OC)CNPO1 | +19.0 ± 0.8 | 60.3 ± 0.8 |
| COC1(C(C)C)CNP(Br)O1 | -28.8 ± 0.8 | 64.2 ± 0.8 |
| CC(CBr)C1=CNPO1.CO | +21.5 ± 0.8 | 69.0 ± 0.8 |
| CO[C@](O)(CN=P)[C@H](C)CBr | +31.9 ± 0.8 | 73.4 ± 0.8 |

# C/C=C/SCS.CC(C=O)CP

| product | reaction energy (kcal/mol) | barrier (kcal/mol) |
|---|---|---|
| C[C@@H](C=O)CP[C@@H](C)CSCS | -25.9 ± 0.8 | 46.6 ± 0.8 |

# CC(Br)N(C)C.S=NC1=C2CC21

| product | reaction energy (kcal/mol) | barrier (kcal/mol) |
|---|---|---|
| CN(C)[C@@](C)(Br)[C@@H]1CC=C1N=S | -72.9 ± 2.2 | 21.0 ± 2.2 |
| CN(C)[C@@H](Br)C[C@H]1CC=C1N=S | -67.1 ± 2.2 | 26.5 ± 2.2 |

# C#CCN(C)N.C/C(F)=C/CO

| product | reaction energy (kcal/mol) | barrier (kcal/mol) |
|---|---|---|
| C=C(CN(C)N)C(C)(F)/C=C/O | -39.8 ± 0.8 | 39.7 ± 0.8 |

# CS[C@@]1(F)CCC[C@@]1(C)O

| product | reaction energy (kcal/mol) | barrier (kcal/mol) |
|---|---|---|
| C=C1CCCC1(F)SC.O | +17.3 ± 0.7 | 72.2 ± 0.7 |
| CSC(F)CCCC(C)=O | +5.4 ± 0.7 | 84.0 ± 0.7 |
| C.CSC1(F)CCCC1=O | +10.4 ± 0.7 | 92.2 ± 0.7 |
| CS[C@H]1CC[C@@](C)(O)[C@H]1F | +4.0 ± 0.7 | 105.1 ± 0.8 |

# CC1[BH2-][NH+]2CC12.FC1(Cl)C=N1

| product | reaction energy (kcal/mol) | barrier (kcal/mol) |
|---|---|---|
| CC1[BH-](C/N=C(/F)Cl)[NH+]2CC12 | -57.4 ± 0.8 | 20.2 ± 0.8 |
| CC1[BH2-][NH+]2C1CN=CC2(F)Cl | -66.3 ± 0.8 | 77.3 ± 2.2 |

# C=CCN(O)CC

| product | reaction energy (kcal/mol) | barrier (kcal/mol) |
|---|---|---|
| C/C=N\O.C=CC | +5.2 ± 0.5 | 53.4 ± 0.6 |
| C=CC/N=C\C.O | -21.2 ± 0.5 | 61.7 ± 0.5 |

# C#CC(C)(CN)OC

| product | reaction energy (kcal/mol) | barrier (kcal/mol) |
|---|---|---|
| C=C=C(C)CN.C=O | +10.2 ± 0.6 | 47.4 ± 0.6 |
| COC(C)=C=CCN | -2.6 ± 0.6 | 71.2 ± 0.6 |
| COC1(C)C=CNC1 | -28.1 ± 0.6 | 82.8 ± 0.6 |
| COC1=CC1(C)CN | +18.4 ± 0.6 | 83.9 ± 2.1 |

# N#CN/C=C(/N)CO

| product | reaction energy (kcal/mol) | barrier (kcal/mol) |
|---|---|---|
| [C-]#[N+]C(N)(C=N)CO | +9.9 ± 0.6 | 61.4 ± 0.6 |

# FC#CNCF.O=CN1CO1

| product | reaction energy (kcal/mol) | barrier (kcal/mol) |
|---|---|---|
| OC(C(F)=C=NCF)N1CO1 | -33.9 ± 0.8 | 16.0 ± 0.8 |
| OC(N(C#CF)CF)N1CO1 | -11.8 ± 0.8 | 39.0 ± 0.8 |